Lowest calculated barriers found (electronic energies, gas phase; reactants and products apart; closed-shell steps only; machine-learned potential)

CO[C@@H]1N[C@](C)(OC)N1

| product | barrier (kcal/mol) | reaction energy (kcal/mol) | kind |
|---|---|---|---|
| COC(C)=N.COC=N | 58.7 ± 0.7 | -6.6 ± 0.6 | retro-[2+2] cycloaddition |
| CO.COC1(C)N=CN1 | 59.2 ± 0.6 | 21.3 ± 0.6 | loss of methanol |
| CNC(C)(NC=O)OC | 72.5 ± 0.6 | -24.6 ± 0.6 |  |

* * *

F[C@H]1C[C@@](Cl)(Br)S1

| product | barrier (kcal/mol) | reaction energy (kcal/mol) | kind |
|---|---|---|---|
| Br.FC1C=C(Cl)S1 | 44.5 ± 0.5 | 20.8 ± 0.5 | loss of hydrogen bromide |
| ClC1(Br)C=CS1.F | 62.2 ± 0.5 | 18.4 ± 0.5 | loss of hydrogen fluoride |

* * *

COC(=S)C(C)CN

| product | barrier (kcal/mol) | reaction energy (kcal/mol) | kind |
|---|---|---|---|
| C/C=C(/S)OC.C=N | 46.6 ± 0.6 | 39.8 ± 0.6 |  |
| CO[C@]1(S)NC[C@@H]1C | 47.5 ± 0.6 | 18.9 ± 0.6 |  |
| CO/C([S-])=C(\C)C[NH3+] | 48.3 ± 0.6 | 23.7 ± 0.6 | [1,3] hydrogen shift |
| CSC(=O)C(C)CN | 50.3 ± 0.6 | -14.5 ± 0.6 | [1,3] shift of a group |
| CO/C(S)=C(\C)CN | 64.1 ± 0.6 | 16.9 ± 0.6 | [1,3] hydrogen shift |
| C=N.CCC(=S)OC | 99.1 ± 0.6 | 22.6 ± 0.6 |  |

* * *

C#CC(N)Br.NNC1C=CC1

| product | barrier (kcal/mol) | reaction energy (kcal/mol) | kind |
|---|---|---|---|
| NN[C@@H]1C[C@@H](C=C=C(N)Br)C1 | 32.5 ± 0.8 | -31.3 ± 0.8 | addition |

* * *

C#CN(C)CO/C=C/N

| product | barrier (kcal/mol) | reaction energy (kcal/mol) | kind |
|---|---|---|---|
| C#CN(C)COCC=N | 65.4 ± 0.7 | -1.6 ± 0.6 | [1,3] hydrogen shift |
| C#CN=C.CC(N)C=O | 79.2 ± 2.1 | -0.5 ± 0.6 |  |